Loss of methanethiol, calculated reaction energy and barrier (gas phase, electronic energies; products apart; closed-shell steps only)

(reaction energy, barrier; kcal/mol)
CS[C@@]1(O)C[Si@@H](N)C(O)=N1 → CS.N[SiH]1CC(=O)N=C1O: 6.4 ± 0.7, 38.0 ± 0.7
CSC(O)C(C)(C)S → CC(C)(S)C=O.CS: 13.5 ± 0.6, 46.6 ± 0.6
CSC(C)(O)[SiH2]S → CC(=O)[SiH2]S.CS: 15.9 ± 0.5, 48.9 ± 0.5
CS/C(=C(/C)N)C(C)SC → C=C/C(SC)=C(\C)N.CS: 21.4 ± 0.7, 52.9 ± 0.7
CSC(C)(O)[SiH2]S → C/C(O)=[SiH]/S.CS: 41.7 ± 0.5, 57.1 ± 0.6
CS/C(=C(/C)N)C(C)SC → C=C(N)/C(=C\C)SC.CS: 24.8 ± 0.7, 57.4 ± 0.7
CC[C@@H]1C(=O)[C@H]1SC → CCC1=CC1=O.CS: 22.7 ± 0.6, 63.6 ± 0.6
CSN[SiH3] → CS.N=[SiH2]: 32.8 ± 0.3, 81.2 ± 0.3
CCC(C)(P)CS → CCC(C)=P.CS: 20.1 ± 0.5, 84.1 ± 0.5
CS/C(=C(/C)N)C(C)SC → CS.CSC(C)=C=C(C)N: 35.7 ± 0.7, 84.9 ± 0.7
CS[C@@]1(C)C[C@H]1Cl → C=C1CC1Cl.CS: 36.3 ± 0.5, 86.5 ± 0.5
CC(O)(CO)CS → CC(=O)CO.CS: 13.2 ± 0.5, 89.1 ± 0.5